Isomers, calculated energies in eV (electronic energies, gas phase; best shapes found; from a machine-learned potential)

| isomer | energy |
|---|---|
| CC(Br)C1(Cl)OCCO1 | 0.00 |
| C[C@H]1O[C@H](C)[C@@](Cl)(Br)O1 | 0.04 ± 0.03 |
| C[C@H]1OCCO[C@]1(Cl)Br | 0.31 ± 0.03 |
| C=CO[C@H](C)[C@@](O)(Cl)Br | 0.72 ± 0.03 |
| C=CO[C@](Cl)(Br)[C@@H](C)O | 0.93 ± 0.03 |
| C=CC(Cl)(Br)OCCO | 1.00 ± 0.03 |

| isomer | energy |
|---|---|
| C=C/C=C(/Br)C(CC)N=C | 0.00 |
| CCC1=NCC1(Br)C1CC1 | 0.12 ± 0.03 |
| C=N/C(CC)=C(\Br)C1CC1 | 0.26 ± 0.03 |

| isomer | energy |
|---|---|
| C=CNC(C)N=C=CC | 0.00 |
| C=CNC(C)NC1=CC1 | 1.17 ± 0.03 |
| C=C[C]NC(C)NC=C | 1.31 ± 0.03 |

| isomer | energy |
|---|---|
| C=C=CC1(O)CC1 | 0.00 |
| C(=C1\CO1)/C1CC1 | 0.36 ± 0.01 |
| CCC1=CC/1=C/O | 0.71 ± 0.01 |
| C1CC12CC21CO1 | 1.03 ± 0.01 |
| OCC1=CC12CC2 | 1.31 ± 0.01 |
| OCC1=C2CCC12 | 2.17 ± 0.01 |

| isomer | energy |
|---|---|
| CCc1cc[nH]c(=O)c1O | 0.00 |
| CCC1=CCNC(=O)C1=O | 0.76 ± 0.03 |
| CCC1=CCN=C(O)C1=O | 1.01 ± 0.03 |
| O=C1NCCC2(CC2)C1=O | 1.16 ± 0.03 |
| CCC(=C=O)CCN=C=O | 1.46 ± 0.03 |
| OC1=C2OCCC2=CCN1 | 1.97 ± 0.03 |

| isomer | energy |
|---|---|
| CCS/C(C)=C(\C)OC | 0.00 |
| CCSC(C)/C=C/OC | 0.16 ± 0.03 |
| CCS/C(C)=C/COC | 0.23 ± 0.03 |
| CCS[C@]1(C)C[C@H]1OC | 0.48 ± 0.03 |

| isomer | energy |
|---|---|
| CC(C)C(O)C(=O)Cl | 0.00 |
| CC(CO)CC(=O)Cl | 0.07 ± 0.02 |
| CCCC(O)(Cl)C=O | 0.31 ± 0.02 |
| C[C@H]1C[C@](O)(Cl)[C@@H]1O | 0.69 ± 0.02 |

| isomer | energy |
|---|---|
| CCC(=S)C=C=CCl | 0.00 |
| CCC(=S)C#CCCl | 0.09 ± 0.02 |
| C/C=C(/S)C#CCCl | 0.14 ± 0.02 |
| CCC1=C(/C=C/Cl)S1 | 0.48 ± 0.02 |
| CCC(S)=C=C=CCl | 0.49 ± 0.02 |
| SC1(C#CCCl)CC1 | 0.61 ± 0.02 |

| isomer | energy |
|---|---|
| C[C@]1(F)SCC[C@@H]1[SiH3] | 0.00 |
| C=C([SiH3])C(C)(F)SC | 0.77 ± 0.02 |
| CS[C@]1(F)C[C@@]1(C)[SiH3] | 1.22 ± 0.02 |

| isomer | energy |
|---|---|
| CC(=O)NS(C)(=O)=O | 0.00 |
| C=C(O)NS(C)(=O)=O | 0.82 ± 0.02 |
| CC(=O)N=S(C)(=O)O | 0.99 ± 0.02 |
| C=S(=O)(O)NC(C)=O | 1.87 ± 0.02 |